Easiest reactions found, calculated (gas phase, electronic energies; reactants and products apart; from a machine-learned potential)

**C=CC(=C)OC.CC(C)(C)CO**

| product | barrier (kcal/mol) | reaction energy (kcal/mol) |
|---|---|---|
| C/C=C(\CC(O)C(C)(C)C)OC | 52 ± 2 | -21 ± 1 |

**C=CC=C.OCc1ccc(F)cc1**

| product | barrier (kcal/mol) | reaction energy (kcal/mol) |
|---|---|---|
| OCC1=CC=C(F)[C@H]2CC=CC[C@@H]12 | 36 ± 1 | -10 ± 1 |

**NC#CCC(N)S**

| product | barrier (kcal/mol) | reaction energy (kcal/mol) |
|---|---|---|
| NC#CCC([NH3+])[S-] | 33 ± 1 | 23 ± 1 |
| C=C=CN.NC=S | 42 ± 1 | 9 ± 1 |
| N=CCC#CN.S | 42 ± 1 | 19 ± 1 |
| N[C][C@H]1C[C@@H](N)S1 | 42 ± 1 | 11 ± 1 |
| NC1=CCC(N)S1 | 53 ± 2 | -35 ± 1 |
| C=C=CN.N=CS | 56 ± 1 | 20 ± 1 |
| CC#CN.NC=S | 77 ± 1 | 8 ± 1 |
| N=C=CCC(N)S | 78 ± 1 | -10 ± 1 |

**COC(=S)CO**

| product | barrier (kcal/mol) | reaction energy (kcal/mol) |
|---|---|---|
| CSC(=O)CO | 51 ± 1 | -13 ± 1 |
| COC1(S)CO1 | 56 ± 1 | 27 ± 1 |
| CO[C@H]1S[C@H]1O | 57 ± 1 | 13 ± 1 |
| CO/C(S)=C\O | 66 ± 1 | 14 ± 1 |
| CO.S=C1CO1 | 73 ± 1 | 43 ± 1 |
| COC1(O)CS1 | 78 ± 1 | 10 ± 1 |
| C=C(OC)SO | 80 ± 1 | 24 ± 1 |
| C=O.OCC=S | 80 ± 1 | 28 ± 1 |
| C=O.OC[C]S | 88 ± 1 | 74 ± 1 |

**BC.OCc1cccs1**

| product | barrier (kcal/mol) | reaction energy (kcal/mol) |
|---|---|---|
| CB[C@H]1C=CS[C@@H]1CO | 10 ± 1 | -14 ± 1 |
| C[BH-]1C2C=CC(CO)[S+]12 | 32 ± 1 | -20 ± 1 |
| OCC12C=CC[S+]1[BH2-]C2 | 52 ± 1 | -9 ± 1 |
| CB[C@]1(CO)S[C@@H]2C[C@@H]21 | 68 ± 2 | 10 ± 1 |

**C[C@]12[SiH2][C@@H]1[C@@H]2O**

| product | barrier (kcal/mol) | reaction energy (kcal/mol) |
|---|---|---|
| CC1([SiH2]O)C=C1 | 41 ± 1 | -20 ± 1 |
| CC(=[SiH2])/C=C/O | 45 ± 1 | -2 ± 1 |
| CC1(C=O)C[SiH2]1 | 46 ± 1 | -21 ± 1 |
| C[C@H]1[SiH2][C@@H]1C=O | 48 ± 1 | -20 ± 1 |
| C/C(C=[SiH2])=C/O | 49 ± 1 | -5 ± 1 |

**NC(=O)CO.c1c[nH]cn1**

| product | barrier (kcal/mol) | reaction energy (kcal/mol) |
|---|---|---|
| N[C@](O)(CO)[C@H]1C=NC=N1 | 42 ± 1 | 16 ± 1 |
| NC(=O)[C@H](O)[C@@H]1N=CCN1 | 57 ± 1 | -2 ± 1 |
| NC(=O)COC1N=CCN1 | 59 ± 1 | 8 ± 1 |

**NC(=O)COC(=S)CC(F)(F)F**

| product | barrier (kcal/mol) | reaction energy (kcal/mol) |
|---|---|---|
| N=C(O)COC(=S)CC(F)(F)F | 48 ± 1 | 12 ± 1 |
| NC(=O)/C=[O+]\C([S-])CC(F)(F)F | 76 ± 1 | 67 ± 2 |
| FC(F)(F)C=C=S.NC(=O)CO | 78 ± 1 | 35 ± 1 |
| F.NC(=O)COC(=S)C=C(F)F | 81 ± 1 | 28 ± 1 |
| N=C1COC(CC(F)(F)F)SO1 | 87 ± 1 | 36 ± 1 |
| COC(=S)CC(F)(F)F.N=C=O | 89 ± 1 | 16 ± 1 |
| O=C1COC(CC(F)(F)F)SN1 | 90 ± 1 | 17 ± 1 |